Lowest calculated barriers found (electronic energies, gas phase; reactants and products apart; closed-shell steps only; machine-learned potential, ±3 kJ/mol)

reaction, reaction energy, barrier (kJ/mol)
BC1C(=N)CCN1O >> N=C1CCN2[OH+][BH2-]C12  -28  29
BC1C(=N)CCN1O >> BO.N=C1C=NCC1  -252  155
BC1C(=N)CCN1O >> BC1=NCCC1=N.O  -119  190
BC1C(=N)CCN1O >> BC(N=O)C(=N)CC  55  436
CC1=C(F)C[C@@H](C)O[C@H]1C >> C=C(F)/C(C)=C\C.CC=O  126  249
CC1=C(F)C[C@@H](C)O[C@H]1C >> C=C/C(C)=C(/F)CC(C)O  57  299
CC1=C(F)C[C@@H](C)O[C@H]1C >> C/C=C/C(F)=C(/C)C(C)O  59  311
CC1=C(F)C[C@@H](C)O[C@H]1C >> C[C@@H]1C[C@@H](F)[C@]2(C)C[C@@H]2O1  54  370
CC1=C(F)C[C@@H](C)O[C@H]1C >> CC1=C=C[C@@H](C)O[C@H]1C.F  229  370
O=C1CC(CCl)C=C(Cl)O1 >> C=C=O.O=C(Cl)/C=C/CCl  133  242
O=C1CC(CCl)C=C(Cl)O1 >> C=C1C=C(Cl)OC(=O)C1.Cl  56  259
O=C1CC(CCl)C=C(Cl)O1 >> O=C=CC(CCl)CC(=O)Cl  37  274
O=C1CC(CCl)C=C(Cl)O1 >> O=CC/C(=C\C(=O)Cl)CCl  35  297
O=C1CC(CCl)C=C(Cl)O1 >> OC1=CC(CCl)C=C(Cl)O1  72  303
O=C1CC(CCl)C=C(Cl)O1 >> C=C(O)O/C(Cl)=C\C=C/Cl  161  323
C=C(BO)CC.CC1(S)CO1 >> CC[C@@](C)(BO)S[C@@]1(C)CO1  -93  168